Lowest calculated barriers found (electronic energies, gas phase; reactants and products apart; from a machine-learned potential, ±0.7 kcal/mol)

CBC.NC1=CC(=O)OC1=O

| product | barrier (kcal/mol) | reaction energy (kcal/mol) | kind |
|---|---|---|---|
| CB(C)OC1OC(=O)C=C1N | 7.2 | -43.5 | addition |
| CB(C)OC(=O)/C(N)=C\C=O | 17.4 | -30.4 |  |
| CBOC(=O)/C(N)=C\C(C)=O | 39.3 | -23.3 |  |
| CB(C)OC1=CC(N)C(=O)O1 | 55.7 | -28.6 | addition |
| CB(C)OC1=C(N)CC(=O)O1 | 60.3 | -30.7 | addition |

CCN(CO)C(=S)CN

| product | barrier (kcal/mol) | reaction energy (kcal/mol) | kind |
|---|---|---|---|
| C=O.CC/N=C(/S)CN | 35.2 | 34.3 | loss of formaldehyde |
| C=O.CC/N=C(\S)CN | 57.2 | 28.5 | loss of formaldehyde |
| C=O.CCNC(=S)CN | 58.7 | 15.3 | loss of formaldehyde |
| C=C.NC/C(S)=N\CO | 62.5 | 38.1 | loss of ethylene |
| CC[NH+](CO)C1([S-])CN1 | 66.6 | 45.3 |  |
| CCN(CO)C1(S)CN1 | 67.1 | 31.8 |  |
| CCNC(=S)CNCO | 73.8 | -2.1 |  |
| C/C=N/CO.NCC=S | 74.0 | 36.5 |  |